Lowest calculated barriers found (electronic energies, gas phase; reactants and products apart)

Start: BC.C#C[SiH2]Cl

| product | barrier (kJ/mol) | reaction energy (kJ/mol) |
|---|---|---|
| C=C(BC)[SiH2]Cl | -2 ± 2 | -184 ± 2 |
| CB/C=C/[SiH2]Cl | 3 ± 2 | -183 ± 2 |
| C#C[SiH3].CBCl | 56 ± 2 | -11 ± 2 |
| B/C(=C\C)[SiH2]Cl | 61 ± 2 | -148 ± 2 |
| CBC#C[SiH2]Cl.[H][H] | 70 ± 2 | -43 ± 2 |

Start: BC.C=CC[SiH2]Cl

| product | barrier (kJ/mol) | reaction energy (kJ/mol) |
|---|---|---|
| C=CCBC.[SiH3]Cl | 72 ± 2 | -3 ± 2 |
| BC(CC)C[SiH2]Cl | 80 ± 2 | -88 ± 2 |
| BC(=C)C[SiH2]Cl.C | 117 ± 2 | -27 ± 2 |
| BC(C=C)[SiH2]Cl.C | 117 ± 2 | -24 ± 2 |

Start: BC.Cl[SiH2]Oc1ccccc1

| product | barrier (kJ/mol) | reaction energy (kJ/mol) |
|---|---|---|
| CBC1C=CC(O[SiH2]Cl)=CC1 | 73 ± 3 | 11 ± 3 |
| CBC1C=C(O[SiH2]Cl)C=CC1 | 79 ± 3 | 5 ± 3 |
| CBC1(O[SiH2]Cl)C=CC=CC1 | 92 ± 3 | 23 ± 3 |
| CBC1C=CCC=C1O[SiH2]Cl | 162 ± 4 | -4 ± 3 |
| C[BH-]1[O+]([SiH2]Cl)C12C=CCC=C2 | 183 ± 3 | 20 ± 3 |
| Cl[SiH2][O+]1[BH2-]CC2C=CCC=C21 | 241 ± 3 | 23 ± 3 |

Start: BC.CC(=O)O[SiH2]Cl

| product | barrier (kJ/mol) | reaction energy (kJ/mol) |
|---|---|---|
| CBO[SiH2]Cl.CC=O | 52 ± 2 | -126 ± 2 |
| CBCl.CC(=O)O[SiH3] | 62 ± 2 | -3 ± 2 |
| CBCC(=O)O[SiH2]Cl.[H][H] | 105 ± 2 | 3 ± 2 |
| BO[SiH2]Cl.CC(C)=O | 130 ± 2 | -101 ± 2 |
| BCC(=O)O[SiH2]Cl.C | 131 ± 2 | -9 ± 2 |
| BOC(C)=O.C[SiH2]Cl | 145 ± 2 | -23 ± 2 |

Start: C#CC[SiH2]Cl.C=[N+](C)[O-]

| product | barrier (kJ/mol) | reaction energy (kJ/mol) |
|---|---|---|
| C#CC[SiH2]ON(C)CCl | 34 ± 3 | -62 ± 3 |
| CN1CC(C[SiH2]Cl)=CO1 | 62 ± 3 | -184 ± 3 |

Start: C=[N+](C)[O-].OB(O)[SiH2]Cl

| product | barrier (kJ/mol) | reaction energy (kJ/mol) |
|---|---|---|
| CN(CCl)O[SiH2]B(O)O | 34 ± 3 | -44 ± 3 |
| CN(C)O[SiH](Cl)B(O)O | 74 ± 3 | -226 ± 3 |
| C=NOB(O)[SiH2]Cl.CO | 243 ± 3 | 10 ± 3 |

Start: C=[N+](C)[O-].F[SiH2]Cl

| product | barrier (kJ/mol) | reaction energy (kJ/mol) |
|---|---|---|
| C=NC.O[SiH](F)Cl | 93 ± 3 | -324 ± 2 |

Start: C=CC[SiH2]Cl.C=[N+](C)[O-]

| product | barrier (kJ/mol) | reaction energy (kJ/mol) |
|---|---|---|
| C=CC[SiH](Cl)ON(C)C | 50 ± 3 | -220 ± 3 |
| CN1CCC(C[SiH2]Cl)O1 | 57 ± 3 | -141 ± 3 |
| CN1CC(C[SiH2]Cl)CO1 | 66 ± 3 | -123 ± 3 |
| C=CC[SiH2]ON(C)CCl | 84 ± 3 | -62 ± 3 |
| C=CC(CN(C)O)[SiH2]Cl | 153 ± 3 | -88 ± 3 |

Start: C=C(C)[SiH2]Cl.C=[N+](C)[O-]

| product | barrier (kJ/mol) | reaction energy (kJ/mol) |
|---|---|---|
| CN1CCC(C)([SiH2]Cl)O1 | 26 ± 3 | -124 ± 3 |
| CN1CC(C)([SiH2]Cl)CO1 | 49 ± 3 | -119 ± 3 |
| C=C(C)CN(C)O[SiH2]Cl | 116 ± 3 | -191 ± 3 |
| C=C(C[N+](C)(C)[O-])[SiH2]Cl | 159 ± 9 | -3 ± 3 |

Start: C=[N+](C)[O-].Cl[SiH2]c1ccncc1

| product | barrier (kJ/mol) | reaction energy (kJ/mol) |
|---|---|---|
| CN1C[C@H]2C=NC=C[C@@]2([SiH2]Cl)O1 | 78 ± 4 | 14 ± 4 |
| CN(Cc1ccncc1)O[SiH2]Cl | 85 ± 4 | -195 ± 4 |
| CN(O)Cc1cc([SiH2]Cl)ccn1 | 144 ± 4 | -99 ± 4 |

Start: C=[N+](C)[O-].CC[SiH2]Cl

| product | barrier (kJ/mol) | reaction energy (kJ/mol) |
|---|---|---|
| CC[SiH2]ON(C)CCl | 44 ± 2 | -59 ± 2 |
| CC[SiH](Cl)CN(C)O | 114 ± 2 | -113 ± 2 |
| C=NC.CC[SiH](O)Cl | 126 ± 2 | -312 ± 2 |
| CC(CN(C)O)[SiH2]Cl | 167 ± 2 | -91 ± 2 |
| CN(O)CCC[SiH2]Cl | 201 ± 2 | -86 ± 2 |

Start: O=[O+][O-].O[SiH2]Cl

| product | barrier (kJ/mol) | reaction energy (kJ/mol) |
|---|---|---|
| OOO[SiH](O)Cl | 67 ± 2 | -346 ± 2 |